Isomers by computed energy, kJ/mol (gas phase, no zero-point energy; best shapes found; ±3 kJ/mol)

C/C(N)=C1/ONCC1(Cl)Br  0
CC(N)(Br)C1=C(Cl)CNO1  1
CC(N)(Cl)C1=C(Br)CNO1  6

CCSC(=O)C(Cl)Cl  0
CCC1(O)SC1(Cl)Cl  54
CCSC(O)=C(Cl)Cl  66